Isomers, calculated energies in kJ/mol (gas phase, no zero-point energy; best shapes found; from a machine-learned potential, ±3 kJ/mol)

isomer,energy
C[C@@H]1C[C@@H](C)C1(C)C#N,0
C=CC[C@@H](C)[C@H](C)C#N,5
C[C@@H]1C[C@H]2CC(=N)[C@]21C,102
C=CCC(C)C(C)=C=N,117
C[C@@H]1C[C@]2(C)C(=N)[C@]12C,151

isomer,energy
CCC1=C(S)CNCC1C,0
CC[C@@H]1C(=S)CNC[C@@H]1C,0
CC[C@@H]1C(=S)CNC[C@H]1C,1
C=NCC(S)=C(CC)CC,78